Easiest reactions found, calculated (electronic energies, gas phase; products apart; closed-shell steps only)

Start: C[C@@]1([C@@H](N)F)CS1
  CC1(C=N)CS1.F   Ea = 44.4 ± 0.5 kcal/mol, energy change 17.6 ± 0.5 kcal/mol  (loss of hydrogen fluoride)
  C=C(CS)C(N)F   Ea = 59.8 ± 0.5 kcal/mol, energy change 6.8 ± 0.5 kcal/mol
  C/C(CS)=C(\N)F   Ea = 67.7 ± 0.5 kcal/mol, energy change 7.2 ± 0.5 kcal/mol
  CC1CS1.N=CF   Ea = 104.5 ± 0.5 kcal/mol, energy change 23.5 ± 0.5 kcal/mol


Start: CO[C@@]12CC[C@@H]1O[C@@H]2Cl
  COC1=CCC1.O=CCl   Ea = 56.5 ± 0.6 kcal/mol, energy change 1.7 ± 0.6 kcal/mol  (retro-[2+2] cycloaddition)
  C=C.COC1=COC1Cl   Ea = 69.8 ± 2.1 kcal/mol, energy change 34.1 ± 0.6 kcal/mol  (retro-[2+2] cycloaddition)


Start: C#CC(Cl)(CCC=C)SC
  C=C=C(Cl)CCC=C.C=S   Ea = 43.5 ± 0.7 kcal/mol, energy change 23.4 ± 0.7 kcal/mol


Start: C[C@@H]1C=CCC[C@@]1(C)N
  C.CC1(N)C=CC=CC1   Ea = 81.0 ± 0.6 kcal/mol, energy change 18.4 ± 0.6 kcal/mol  (loss of methane)
  CC/C=C\C(C)C(C)=N   Ea = 100.6 ± 0.6 kcal/mol, energy change 14.4 ± 0.6 kcal/mol
  C=C/C=C\CC[C-](C)[NH3+]   Ea = 101.2 ± 0.7 kcal/mol, energy change 81.9 ± 0.6 kcal/mol
  C[C@@H]1C[C@H]2CC[C@]1(N)C2   Ea = 110.5 ± 0.6 kcal/mol, energy change -7.0 ± 0.6 kcal/mol


Start: CC[C@@H](C)[C@@H](CO)C(C)C
  C=O.CCC(C)CC(C)C   Ea = 93.5 ± 0.4 kcal/mol, energy change 14.1 ± 0.4 kcal/mol  (loss of formaldehyde)
  C=CC(CO)C(C)C.CC   Ea = 112.6 ± 0.4 kcal/mol, energy change 17.7 ± 0.4 kcal/mol  (loss of ethane)


Start: O=C1[C@@H]2N[C@@H]2N1F
  O=C=CN/C=N/F   Ea = 16.8 ± 0.5 kcal/mol, energy change -20.1 ± 0.5 kcal/mol
  O=C(NF)C1C=N1   Ea = 36.1 ± 0.5 kcal/mol, energy change -7.9 ± 0.5 kcal/mol
  C#N.N=CC(=O)F   Ea = 36.5 ± 0.5 kcal/mol, energy change -73.0 ± 0.5 kcal/mol  (loss of hydrogen cyanide)


Start: C=C=C1OC=NOC1Cl
  C#CC1=CON=CO1.Cl   Ea = 46.1 ± 0.7 kcal/mol, energy change 19.0 ± 0.6 kcal/mol  (loss of hydrogen chloride)
  C=C=C(OC=N)C(=O)Cl   Ea = 61.7 ± 2.1 kcal/mol, energy change -39.9 ± 0.6 kcal/mol
  C=C1C=NOC(Cl)C1=O   Ea = 66.3 ± 0.6 kcal/mol, energy change -32.6 ± 0.6 kcal/mol  ([1,3] shift of a group)
  C=C1/C(=C\Cl)OC1N=O   Ea = 67.1 ± 0.7 kcal/mol, energy change 15.4 ± 0.7 kcal/mol  ([3,3] sigmatropic shift)
  C=C1/C(=C/Cl)OC1N=O   Ea = 68.4 ± 0.6 kcal/mol, energy change 15.9 ± 0.7 kcal/mol  ([3,3] sigmatropic shift)
  C=C=C1O[C]NOC1Cl   Ea = 69.0 ± 0.6 kcal/mol, energy change 31.8 ± 0.7 kcal/mol  ([1,2] hydrogen shift)
  C=C=C1OC(=N)OC1Cl   Ea = 87.5 ± 0.6 kcal/mol, energy change -40.6 ± 0.6 kcal/mol


Start: CC(Cl)C#CC(O)=S
  CC(Cl)C#CC(=O)S   Ea = 29.9 ± 0.6 kcal/mol, energy change -1.3 ± 0.6 kcal/mol  ([1,3] hydrogen shift)
  CC=C=C=C(O)SCl   Ea = 54.4 ± 0.6 kcal/mol, energy change 22.1 ± 0.6 kcal/mol  ([1,5] shift of a group)
  C=CC#CC(O)=S.Cl   Ea = 57.6 ± 0.6 kcal/mol, energy change 14.6 ± 0.6 kcal/mol  (loss of hydrogen chloride)
  CC1SC(O)=C=C1Cl   Ea = 67.8 ± 0.6 kcal/mol, energy change 12.7 ± 0.6 kcal/mol
  C#CC(C)Cl.O=C=S   Ea = 68.9 ± 0.6 kcal/mol, energy change -9.8 ± 0.6 kcal/mol
  CC(Cl)C(O)=C=C=S   Ea = 71.9 ± 0.6 kcal/mol, energy change -0.4 ± 0.6 kcal/mol  ([1,3] shift of a group)
  OC(S)=C=C1CC1Cl   Ea = 72.9 ± 0.6 kcal/mol, energy change 33.9 ± 0.6 kcal/mol